Addition: 15 computed examples (gas phase, no zero-point energy; relative to separate molecules; closed-shell steps only; machine-learned potential)

barrier in kcal/mol
- CC(=S)/N=C/S.Cc1cnc[nH]1 → C/C(S)=N/C(S)Cc1cnc[nH]1: 37.3 ± 0.9
- C/C(O)=C/N.O=C(S)CCS → C=C(O)[C@H](N)[C@](O)(S)CCS: 39.8 ± 0.8
- C#CCl.N/C(F)=C\S → C=C(Cl)C(N)(F)C=S: 20.8 ± 0.6
- C#CBC=C.S=C1C=NPC1 → C#CB(C=C)SC1=CNPC1: 46.2 ± 0.8
- CC1CN=C1S.CPC(=O)SS → CP[C@](O)(SS)[C@]1(S)N=C[C@H]1C: 49.7 ± 0.9
- C=CN(C)C=O.CC=C(Cl)Cl → C=CC(Cl)(Cl)CCN(C)C=O: 42.5 ± 0.8
- C=C(N)C#CN.FC1=C(Br)NC1 → C=C(N)/C=C(\N)C1(F)CN=C1Br: 18.9 ± 0.9
- C=C=C(O)CS.N=C/C(Br)=C\S → C#C[C@](O)(CS)[C@@](Br)(C=N)CS: 37.5 ± 0.8
- FC1=CNNC1.NC1CCC=N1 → NC1=N[C@H]([C@H]2NNC[C@@H]2F)CC1: 35.5 ± 0.8
- S=C1CBNC1.S=CNS → SNCSSC1=CNBC1: 22.7 ± 0.7
- CC1=CB1.CC1=NCC1O → C[C@H]1B[C@@H]1[C@]1(C)N=C[C@H]1O: 48.7 ± 0.7
- NC1(N)OC1O.O=c1[nH]c(F)no1 → N[C@]1(N[C@@]2(O)NC(F)=NO2)O[C@H]1O: 44.4 ± 0.9
- C#CC1=CC1.CC1(F)CNP1 → C#CC1(P2NCC2(C)F)CC1: 14.0 ± 0.8
- C/N=N\C.CC1=CCNN1 → C=NN(C)C1(C)CCNN1: 34.1 ± 0.7
- C=CONSC.NCN=C=C=S → CSNOC(C)NCN=C=C=S: 53.7 ± 2.2